Calculated barriers (electronic energies, gas phase; relative to separate molecules; closed-shell steps only)

C=C=C(Br)PS.COC1=CSN1C=O
- C=C(/C(Br)=P/S)C1(OC)CSN1C=O: activation energy 1.00 ± 0.05 eV  (addition)
- C=C(/C(Br)=P\S)C1(OC)CSN1C=O: activation energy 1.09 ± 0.04 eV  (addition)
- C=C=C(Br)P(S)OCN1[S+]2[CH-]C12OC: activation energy 2.48 ± 0.04 eV

* * *

CNO[C@](C)(O)[C@@H](C)NO
- CC(=O)C(C)NO.CNO: activation energy 2.55 ± 0.03 eV

* * *

CNC(CC1CC1)C(C)=N
- C/N=C\CC1CC1.CC=N: activation energy 3.50 ± 0.03 eV
- CC(=N)[NH+](C)[CH-]CC1CC1: activation energy 4.31 ± 0.09 eV  ([1,2] shift of a group)
- C.CNC(C#N)CC1CC1: activation energy 4.37 ± 0.03 eV  (loss of methane)

* * *

C=C=CC(=O)Cl.[C-]#[N+]CC=N
- C=CC([C]/N=C\C=N)C(=O)Cl: activation energy 1.65 ± 0.03 eV  (addition)

* * *

COC(F)(CO)OCCO
- CO/C(=C\O)OCCO.F: activation energy 2.11 ± 0.03 eV  (loss of hydrogen fluoride)
- CO/C(=C/O)OCCO.F: activation energy 2.20 ± 0.03 eV  (loss of hydrogen fluoride)
- C=COC(F)(CO)OC.O: activation energy 3.04 ± 0.03 eV  (loss of water)
- C=CO.COC(O)(F)CO: activation energy 3.16 ± 0.03 eV
- CF.O=C(CO)OCCO: activation energy 3.27 ± 0.03 eV  (loss of fluoromethane)
- CO/C(F)=C/O.OCCO: activation energy 3.44 ± 0.03 eV
- CO.O/C=C(/F)OCCO: activation energy 3.65 ± 0.03 eV  (loss of methanol)

* * *

N=C=C1NCCC1=O
- N#CC1=C(O)CCN1: activation energy 1.20 ± 0.02 eV  ([1,5] hydrogen shift)
- O=C1CCNC12C=N2: activation energy 2.54 ± 0.02 eV
- N=CC1=NCCC1=O: activation energy 2.65 ± 0.02 eV  ([1,3] hydrogen shift)

* * *

O=C(O)/C=C(\S)C1CC1
- OC(O)=CC(=S)C1CC1: activation energy 0.33 ± 0.03 eV  ([1,5] hydrogen shift)
- O.O=C=CC(=S)C1CC1: activation energy 1.54 ± 0.03 eV  (loss of water)
- CCC1S/C1=C\C(=O)O: activation energy 2.51 ± 0.03 eV
- C=C/C=C(/S)CC(=O)O: activation energy 2.77 ± 0.09 eV
- C=C(S)C1CC1.O=C=O: activation energy 2.86 ± 0.03 eV  (loss of carbon dioxide)

* * *

F/C=C\C1CC1
- FC1C=CCC1: activation energy 2.58 ± 0.09 eV  ([1,3] shift of a group)
- C=CC/C=C\F: activation energy 2.68 ± 0.09 eV
- C=C/C=C\CF: activation energy 2.78 ± 0.09 eV
- CCC=C=CF: activation energy 2.88 ± 0.09 eV
- C=C(F)C1CC1: activation energy 4.74 ± 0.02 eV
- FCCC1C=C1: activation energy 5.08 ± 0.02 eV